Computed reactions and their energies (electronic energies, gas phase; products apart; ±0.7 kcal/mol)

reaction, reaction energy (kcal/mol)
C/N=C1/OCNC(=C=O)O1 -> CN=C=O.O=C1CNC1=O | -30.8
C/N=C1/OCNC(=C=O)O1 -> C=NC(=C=O)OC(=O)NC | -22.4
C/N=C1/OCNC(=C=O)O1 -> C=N[C@@]12OCN[C@]1(C=O)O2 | -2.6
C/N=C1/OCNC(=C=O)O1 -> C/N=C(\O)OCN=C=C=O | 14.5